Isomers by computed energy, kcal/mol (gas phase, electronic energies; best shapes found; ±0.7 kcal/mol)

CC(C)(C)/C=N/C(=O)CC#N  0.0
CC(C)(C)/C=N/C(O)=C\C#N  7.3
C=C=NC(N=C=O)C(C)(C)C  15.8
CC(C)(C)/C=N/C(=O)C=C=N  19.9
CC(C)(C)/C=N/C(=O)C1C=N1  40.8

CS(=O)(=O)/C=N\c1ccco1  0.0
C#CCC(=O)/N=C\S(C)(=O)=O  22.8
C#CCC1(O)N=CS(=C)(=O)O1  61.6
CS(=O)(=O)/C=N\C1C=C=CO1  75.1
CS1(=O)=CN2C=C(CC2=O)O1  98.7

C=C1C=NC(C)(O)O1  0.0
CC(=O)/C=N\C(C)=O  0.1
C=C1N=CC(C)(O)O1  4.1
C=C(O)/C=N\C(C)=O  4.9
CC1=N[C@@H]2O[C@]2(C)O1  8.4
C=C(O)/N=C\C(C)=O  17.5
CC(=O)N=C=C(C)O  23.0

CC(C)C1(C)NCC(=O)O1  0.0
CC(C)C(=O)CC(=O)CN  13.9
C=C(OC(=O)CN)C(C)C  19.2
CC1(C)CC1OC(=O)CN  26.7
CC(C)=C1COC(CN)O1  32.1
C=C(O/C(O)=C\N)C(C)C  41.5

O=C(CF)/N=C\c1cccs1  0.0
O=C=N/C=C1/SC=CC1CF  5.0
O/C(CF)=N\C1C2=C1SC=C2  62.8

N#CCCC=C=CN=C=O  0.0
C#C/C=N\C(=O)CCC#N  12.3
N#CCCC1=NC=C=CO1  35.3
C#CC1N=C2CCC(=N1)O2  79.0

COc1cccc(C(C)=O)c1  0.0
C=C(O)c1cccc(OC)c1  13.2
COC1=CC2(C=CC1)CC2=O  58.6

C=NC(=O)CCCO  0.0
C=NC1(O)CCCO1  0.6
C=N/C(O)=C/CCO  15.5

NC(=O)c1ccc(CCl)cc1  0.0
N=C(O)c1ccc(CCl)cc1  11.4
C=C1C=CC(Cl)(C(N)=O)C=C1  28.9
NC(=O)C1=CCC(CCl)=C=C1  74.0

O=C(Br)N1C=NCC1  0.0
C=NC(CBr)N=C=O  15.2
O=C=NC/C=N\CBr  20.8
C=NC1CN=C(Br)O1  27.7
C=NC1COC(Br)=N1  30.1
C=NC1CN1C(=O)Br  37.6